Calculated reaction energies (gas phase, no zero-point energy; reactants and products apart)

C=C=NC(C)NO
  C/C=N\O.CC#N   ΔE -19.4 ± 0.5 kcal/mol
  C/C=[NH+]/[O-].CC#N   ΔE -6.9 ± 0.5 kcal/mol
  C=CNO.CC#N   ΔE -4.9 ± 0.5 kcal/mol
  C=C[N-]C(C)[NH+]=O   ΔE 23.8 ± 2.1 kcal/mol  ([1,5] hydrogen shift)
  C/C=N/O.C=C=N   ΔE 8.4 ± 0.5 kcal/mol
  C=C1NC(C)NO1   ΔE -17.2 ± 0.5 kcal/mol

NC(C=S)C1OCO1
  N=CC(S)C1OCO1   ΔE -1.8 ± 0.6 kcal/mol
  C=O.NC(C=O)C=S   ΔE 0.7 ± 0.6 kcal/mol  (retro-[2+2] cycloaddition)
  S[C@@H]1N[C@H]1C1OCO1   ΔE 12.1 ± 0.6 kcal/mol
  N/C(=C/S)C1OCO1   ΔE -2.9 ± 0.6 kcal/mol  ([1,3] hydrogen shift)
  [NH3+]C([C-]=S)C1OCO1   ΔE 63.3 ± 0.6 kcal/mol  ([1,3] hydrogen shift)

C#CN(N=S)/C(O)=C(\C)C=C
  C#C/N=N/S.C=CC(C)=C=O   ΔE 14.0 ± 0.8 kcal/mol
  C#CN(N=S)C(=O)/C(C)=C\C   ΔE -15.4 ± 0.8 kcal/mol  ([1,5] hydrogen shift)
  C=C=[N+](N=S)/C([O-])=C(\C)C=C   ΔE 21.1 ± 2.2 kcal/mol  ([1,5] hydrogen shift)

CC1=NCO[C]1.CC=C=NC=O
  C/C=C1/N=COC12OCN=C2C   ΔE -86.3 ± 0.8 kcal/mol  ([4+1] cycloaddition)